Loss of ammonia, calculated barrier and reaction energy (gas phase, electronic energies; products apart; closed-shell steps only; from a machine-learned potential)

barrier, reaction energy in kcal/mol
CCN([C@H](C)Cl)[C@](C)(N)O>>CCN(C(C)=O)C(C)Cl.N  39.0 ± 0.7  -6.1 ± 0.7
CC[C@H](C)CN[C@H](N)OC>>CCC(C)C/N=C/OC.N  57.5 ± 0.7  5.2 ± 0.7
CN(N)[C@]12C[C@H](CS1)C2=N>>C/N=C1\CC(C#N)CS1.N  57.1 ± 0.7  -40.4 ± 0.7
C/C=C(/CC)C(N)ON>>C/C=C(/CC)C(N)=O.N  77.9 ± 0.6  -50.6 ± 0.6
CC[SiH2]C(=O)C(C)NN>>CC[SiH2]C(=O)C(C)=N.N  57.8 ± 0.6  -13.3 ± 0.6
C=C(C)C1(N)CN1>>C=C(C)C1=NC1.N  58.2 ± 0.5  18.7 ± 0.5
C[C@H](N)[C@@H](N)[C@H](C)O>>C=C[C@@H](N)[C@H](C)O.N  73.0 ± 0.6  18.5 ± 0.6
C[C@H]1CP[C@@H](ON)C1>>CC1CPC(=O)C1.N  54.0 ± 2.1  -36.3 ± 0.6
C[C@]1(N)NCC[C@H]1N>>CC1=NCCC1N.N  54.1 ± 0.6  7.5 ± 0.6
C/C(F)=C1\N=CC(N)N1>>CC(F)=C1N=CC=N1.N  52.6 ± 0.6  4.9 ± 0.6